Calculated barriers for different R in [R]C1C2C=CC12 (electronic energies, gas phase; closed-shell steps only; lowest routes found; from a machine-learned potential)

R = fluoromethyl: FC[C@@H]1[C@H]2C=C[C@H]21 → FC/C=C1\C=CC1

barrier, reaction energy (kJ/mol)
- vinyl  233 ± 9  -98 ± 1
- 4-chlorophenyl  237 ± 9  -87 ± 4
- 4-methylphenyl  237 ± 9  -86 ± 2
- propynyl  237 ± 8  -90 ± 1
- acetyl  239 ± 8  -88 ± 1
- silyl  247 ± 9  -87 ± 2
- amino  248 ± 9  -86 ± 2
- oxiranyl  258 ± 9  -80 ± 1
- cyclobutyl  259 ± 9  -78 ± 2
- hydroxymethyl  260 ± 9  -78 ± 1
- acetoxy  260 ± 9  -80 ± 2
- fluoromethyl  262 ± 9  -77 ± 2
- trifluoromethyl  264 ± 9  -79 ± 3
- allyl  265 ± 9  -77 ± 1
- aminomethyl  266 ± 9  -77 ± 2
- benzyl  268 ± 9  -79 ± 2
- trifluoromethoxy  269 ± 9  -75 ± 3